Isomers, calculated energies in eV (electronic energies, gas phase; best shapes found; ±0.04 eV)

isomer,energy
Nc1ccc(Cc2ccccc2)cc1,0.00
N=C1C=CC(Cc2ccccc2)=CC1,1.14
NC1=CCC2=CC1c1ccccc1C2,2.63